Calculated reactions, lowest barriers found (gas phase, electronic energies; relative to separate molecules; products apart, ions in contact; closed-shell steps only; machine-learned potential)

Start: C[C@]1(CO)CCC[C@@H]1O

| product | barrier (kcal/mol) | reaction energy (kcal/mol) | kind |
|---|---|---|---|
| CCCC(C)(C=O)CO | 85.8 ± 0.4 | +6.5 ± 0.4 |  |
| CC(CO)CCCC=O | 88.0 ± 0.4 | +9.2 ± 0.4 |  |
| C=O.C[C@@H]1CCC[C@@H]1O | 94.7 ± 0.4 | +21.7 ± 0.4 | loss of formaldehyde |

* * *

Start: C=NC(O)S/N=C(/C)N

| product | barrier (kcal/mol) | reaction energy (kcal/mol) | kind |
|---|---|---|---|
| CC(=N)N1CNC(O)S1 | 37.9 ± 0.7 | -1.9 ± 0.6 |  |
| CC(N)(C/N=C\O)N=S | 43.0 ± 0.7 | +17.3 ± 2.1 | [3,3] sigmatropic shift |
| C/C(N)=N/SC=O.C=N | 44.5 ± 0.6 | +10.2 ± 0.6 |  |
| C=N[C]O.CC(=[NH2+])N[S-] | 49.5 ± 0.6 | +50.4 ± 0.6 |  |
| C=NC(O)=S.CC(=N)N | 57.3 ± 0.6 | +1.1 ± 0.6 |  |
| C=NC(O)SNC(=C)N | 64.5 ± 0.6 | +15.4 ± 0.6 | [1,3] hydrogen shift |
| C.C=NC(O)SN=C=N | 105.1 ± 0.7 | +28.9 ± 0.6 | loss of methane |

* * *

Start: CCN(C)SCl.S=CC1CC1

| product | barrier (kcal/mol) | reaction energy (kcal/mol) | kind |
|---|---|---|---|
| CCN(C)[S-].Cl/[S+]=C/C1CC1 | 44.8 ± 2.1 | +33.8 ± 2.1 | halogen transfer |

* * *

Start: N=NC1=CC1.O/N=C\CCl

| product | barrier (kcal/mol) | reaction energy (kcal/mol) | kind |
|---|---|---|---|
| N/N=C1/CC1/[N+]([O-])=C/CCl | 12.9 ± 0.7 | -33.8 ± 0.7 | addition |
| ON1[C@H](CCl)NN=C2C[C@H]21 | 20.8 ± 0.7 | -31.4 ± 0.7 | [4+2] cycloaddition |
| N=NC1(C(CCl)N=O)CC1 | 23.8 ± 0.7 | -40.4 ± 0.7 | addition |

* * *

Start: O=CCC#CO.ONC(=S)Cl

| product | barrier (kcal/mol) | reaction energy (kcal/mol) | kind |
|---|---|---|---|
| O=C=C(CC=O)C(S)(Cl)NO | 15.1 ± 0.8 | -37.9 ± 0.8 | addition |
| O=CCC#COC(S)(Cl)NO | 31.3 ± 0.8 | +3.2 ± 0.8 | addition |
| O=C1C=CCO1.ONC(=S)Cl | 43.1 ± 0.8 | -54.8 ± 0.8 |  |

* * *

Start: O=C=C1COC(=O)O1

| product | barrier (kcal/mol) | reaction energy (kcal/mol) | kind |
|---|---|---|---|
| C=C=O.O=C=O.[C-]#[O+] | 33.0 ± 0.3 | -24.3 ± 0.3 |  |
| O=Cc1coc(=O)o1 | 70.1 ± 0.3 | -16.9 ± 0.3 | [1,3] hydrogen shift |
| O=C=C(C=O)OC=O | 86.1 ± 0.3 | +1.3 ± 0.3 |  |

* * *

Start: C=NC(C)=C=C=C(C)Br

| product | barrier (kcal/mol) | reaction energy (kcal/mol) | kind |
|---|---|---|---|
| CC1=NCC(C)(Br)C#C1 | 33.1 ± 0.6 | +8.4 ± 0.7 | ring closure (ring of 6) |
| C=C(Br)C#C/C(C)=N\C | 43.1 ± 0.7 | -7.6 ± 0.6 | [1,7] hydrogen shift |
| C=NC(=C)C#CC(C)Br | 59.4 ± 0.7 | -6.6 ± 0.6 | [1,5] hydrogen shift |
| C=NC(C)C#CC(=C)Br | 64.2 ± 0.6 | -1.5 ± 0.6 | [1,5] hydrogen shift |

* * *

Start: CNN(C)C1COCP1C#N

| product | barrier (kcal/mol) | reaction energy (kcal/mol) | kind |
|---|---|---|---|
| C/N=C1/COCP1C#N.CN | 60.3 ± 0.8 | -5.7 ± 0.8 | loss of methylamine |
| C=N.CNC1COCP1C#N | 69.6 ± 0.8 | -0.1 ± 0.8 |  |

* * *

Start: C[SiH2]C#CCC(C)(C)Br

| product | barrier (kcal/mol) | reaction energy (kcal/mol) | kind |
|---|---|---|---|
| Br.C=C(C)CC#C[SiH2]C | 50.4 ± 0.6 | +23.8 ± 0.7 | loss of hydrogen bromide |
| C[SiH2]C#CC(Br)C(C)C | 65.2 ± 0.6 | +4.6 ± 0.6 |  |
| C=C(C)Br.C=C=C[SiH2]C | 67.8 ± 0.6 | +34.1 ± 0.6 |  |
| C[SiH2]C1=CCC(C)(Br)C1 | 85.0 ± 0.7 | -18.9 ± 0.6 |  |
| C.CC(C)(Br)C=C=C=[SiH2] | 86.4 ± 0.6 | +55.1 ± 0.6 | loss of methane |
| C[SiH2]C=C1CC(C)(Br)C1 | 100.9 ± 0.7 | +2.3 ± 0.6 |  |

* * *

Start: N/N=C\Cl

| product | barrier (kcal/mol) | reaction energy (kcal/mol) | kind |
|---|---|---|---|
| C#[N+][NH-].Cl | 47.6 ± 0.3 | +43.6 ± 0.3 | loss of hydrogen chloride |
| Cl.[C-]#[N+]N | 49.5 ± 0.3 | +31.5 ± 0.3 | loss of hydrogen chloride |
| NN[C]Cl | 72.7 ± 0.3 | +34.9 ± 0.3 | [1,2] hydrogen shift |

* * *

Start: COc1ccc(/C=N\N)cc1

| product | barrier (kcal/mol) | reaction energy (kcal/mol) | kind |
|---|---|---|---|
| COC1=CC/C(=C\N=N)C=C1 | 45.1 ± 0.8 | +30.3 ± 0.8 | [1,5] hydrogen shift |
| COc1ccc(/C=[NH+]\[NH-])cc1 | 66.6 ± 0.8 | +17.9 ± 0.8 | [1,2] hydrogen shift |
| COc1ccc([C]NN)cc1 | 78.9 ± 0.8 | +39.7 ± 0.8 | [1,2] hydrogen shift |

* * *

Start: N/N=C\C(=O)O

| product | barrier (kcal/mol) | reaction energy (kcal/mol) | kind |
|---|---|---|---|
| N=NC=C=O.O | 45.6 ± 0.4 | +43.8 ± 0.4 | loss of water |
| N=NCC(=O)O | 64.0 ± 0.4 | +11.0 ± 0.4 |  |
| OC1(O)C=NN1 | 71.6 ± 0.5 | +37.3 ± 0.4 |  |
| O.O=C1C=NN1 | 76.0 ± 0.4 | +47.4 ± 0.4 | loss of water |
| N[NH+]=C=C([O-])O | 82.9 ± 0.4 | +40.2 ± 0.4 | [1,2] hydrogen shift |
| NN=C=C(O)O | 84.5 ± 0.4 | +51.5 ± 0.4 | [1,3] hydrogen shift |
| NN=C=C=O.O | 91.6 ± 0.4 | +56.7 ± 0.4 | loss of water |